Loss of carbon dioxide, calculated (electronic energies, gas phase; closed-shell steps only)

(barrier; eV)
NSOC(=O)O | O=C=O.[NH3+]S[O-] | 1.15 ± 0.02
NSOC(=O)O | NSO.O=C=O | 1.82 ± 0.02
C=CC1(C(=O)O)CCO1 | C/C=C1\CCO1.O=C=O | 1.87 ± 0.02
C=CC1(C(=O)O)CCO1 | C=CC1CCO1.O=C=O | 3.35 ± 0.02
O=CON1C=CC1 | C1=NCC1.O=C=O | 1.58 ± 0.03
C/C=C/COC=O | C=CCC.O=C=O | 2.24 ± 0.01